Calculated reactions (gas phase, electronic energies; ±0.018 eV)

Reactions of C1=NCNCO1

| product | barrier (eV) |
|---|---|
| C=N.C=NC=O | 1.54 |
| C=NCNC=O | 2.16 |
| [C-]#[N+]CNCO | 3.36 |